Loss of ammonia: 12 computed examples (electronic energies, gas phase; products apart; closed-shell steps only; machine-learned potential, ±2 kJ/mol)

(barrier, reaction energy; kJ/mol)
NCC(O)(F)N(N)CS>>N.NCC(O)(F)/N=C/S  301  -44
CN(C)C(N)N=C=N>>CN(C)/C=N/C#N.N  148  -22
NC(O)C#COC(=O)C=O>>N.O=CC#COC(=O)C=O  173  42
NOC(N)C[SiH2]CS>>N.NO/C=C/[SiH2]CS  276  77
C/C(Br)=C/C(C)N>>C=C(Br)/C=C\C.N  321  74
C=NC(N)(O)C(C)(C)S>>C=NC(=O)C(C)(C)S.N  160  33
CCN(N)C(=N)OC>>C/C=N\C(=N)OC.N  342  -32
NC(S)N1CCC1>>N.S=CN1CCC1  139  -6
NC1(C(=O)O)CC=C(O)C1>>N.O=C(O)C1=CC(O)=CC1  257  32
CCC(C)(N)CON>>CCC(C)(N)C=O.N  315  -142
C[C@H](NN)[C@@H](C=O)CO>>CC(=N)C(C=O)CO.N  303  -57
CC(OO)C(N)=O>>CC1OOC1=O.N  199  89